Calculated reactions, lowest barriers found (gas phase, electronic energies; relative to separate molecules; from a machine-learned potential, ±0.8 kcal/mol)

C=COCP.CS/C(C)=N\O

| product | barrier (kcal/mol) | reaction energy (kcal/mol) |
|---|---|---|
| CS[C@@](C)(N=O)[C@@H](C)OCP | 35.7 | -6.3 |
| CS/C(C)=N\OC(C)OCP | 38.9 | -23.4 |
| C=C(SC)N(O)CCOCP | 53.2 | -2.4 |